Calculated reactions and barriers (gas phase, no zero-point energy; closed-shell steps only; machine-learned potential)

C([CH2:3][N:1]1C=[CH:2]CC1)#[CH:4]>>C(=[CH2:3])=[CH:4][CH:2]1C=[N:1]CC1
broken N1–C3; formed C2–C4
barrier 33.9 ± 0.6 kcal/mol, reaction energy -12.5 ± 0.6 kcal/mol

C#CC[N:2]1C=[CH:3]C[CH2:1]1>>C#CC/[N:2]=C/[CH:3]1C[CH2:1]1
broken C1–N2; formed C1–C3
barrier 72.8 ± 2.1 kcal/mol, reaction energy 14.2 ± 0.6 kcal/mol

C1=[CH:1]N(C[C:3]#[CH:4])C[CH2:2]1>>C1=[CH:2]CN2C[CH:3]=[CH:4][CH:1]12
broken C2–H5; formed C1–C4, C3–H5
barrier 102.6 ± 2.1 kcal/mol, reaction energy -27.3 ± 0.6 kcal/mol

COCN1C=[CH:2]C[CH2:1]1>>COC[N+]1=[CH:1]C[CH2:2][CH-]1
broken C1–H3; formed C2–H3
barrier 62.0 ± 0.6 kcal/mol, reaction energy 31.5 ± 0.6 kcal/mol

C[O:4][CH2:3][N:2]1C=CC[CH2:1]1>>C[O:4][CH2:1]C/C=C\[N:2]=[CH2:3]
broken C1–N2, C3–O4; formed C1–O4
barrier 86.8 ± 0.6 kcal/mol, reaction energy 11.5 ± 0.6 kcal/mol